Isomers, calculated energies in kJ/mol (gas phase, electronic energies; best shapes found; ±2 kJ/mol)

CN1C=NCC1=O  0
COc1c[nH]cn1  55
COC1=NC=NC1  77
COC1C=NC=N1  146
C1=NC2(CN1)CO2  148
[C-]#[N+]CC(=N)OC  158

---

CN1SCC(=O)C1S  0
CN1SCC(O)=C1S  26
CN1SC=C(O)C1S  41
C=NSC/C(O)=C/S  46
CSN(C)C1SC1=O  57
CN1SC[C@@]2(O)S[C@@H]12  61
C[NH+]1SCC(=O)C1[S-]  79